Easiest reactions found, calculated (gas phase, electronic energies; products apart; closed-shell steps only)

product, barrier, reaction energy (kcal/mol)

From C=C=NN(C)C(C)(O)N=C
C=C(C/N=C(/C)O)/N=N\C	29.3 ± 0.7	-13.0 ± 0.7  ([3,3] sigmatropic shift)
C=NC(C)(O)N=C.CC#N	30.2 ± 0.7	-29.8 ± 0.7
C=NC(C)=O.CC#[N+][N-]C	45.2 ± 0.7	18.5 ± 0.7
C=C/N=N\C.C=NC(C)=O	53.2 ± 0.7	8.2 ± 0.7
C=C=NN(C)C(=C)N=C.O	54.6 ± 0.7	20.2 ± 0.7  (loss of water)


From COCNC(=O)NCC#N
COCN/C(O)=N\CC#N	46.1 ± 0.7	15.0 ± 0.7  ([1,3] hydrogen shift)
COC[NH2+]/C([O-])=N/CC#N	49.0 ± 0.7	29.8 ± 0.7  ([1,3] hydrogen shift)
C=NC(=O)NCC#N.CO	51.3 ± 0.7	22.3 ± 0.7  (loss of methanol)
COCN=C=O.N#CCN	52.7 ± 0.7	23.9 ± 0.7


From C=CNC(=O)NCF
C/C=[NH+]\C([O-])=N\CF	44.3 ± 0.6	30.9 ± 0.6  ([1,5] hydrogen shift)
C=C/N=C(/O)NCF	46.5 ± 0.6	15.7 ± 0.6  ([1,3] hydrogen shift)
C=CNC(=O)N=C.F	52.3 ± 0.6	18.0 ± 0.6  (loss of hydrogen fluoride)
C=CN=C=O.NCF	53.5 ± 0.6	22.7 ± 0.6
C=CN.O=C=NCF	53.7 ± 0.6	27.1 ± 0.6
C=C[NH2+]/C([O-])=N/CF	53.9 ± 0.6	40.2 ± 0.6  ([1,3] hydrogen shift)
CC=N.O=C=NCF	65.7 ± 0.6	24.1 ± 0.6
C/C=N/C(=O)NCF	68.8 ± 0.6	-0.6 ± 0.6  ([1,3] hydrogen shift)


From CS(=O)C[N+](=O)[O-]
C[S+](O)C=[N+]([O-])[O-]	42.8 ± 0.5	18.2 ± 0.5  ([1,3] hydrogen shift)
C=S=O.C=[N+]([O-])O	43.1 ± 0.5	24.5 ± 0.5
[CH2-][S+](O)C[N+](=O)[O-]	53.0 ± 0.5	27.7 ± 0.5  ([1,3] hydrogen shift)
C=[N+]([O-])OS(C)=O	56.6 ± 0.6	11.2 ± 0.5  ([1,3] shift of a group)
CS(=O)CON=O	63.4 ± 0.6	-1.3 ± 0.5  ([1,2] shift of a group)
CS(=O)(=O)CN=O	64.4 ± 0.5	-18.1 ± 0.5  ([1,3] shift of a group)


From CC(=O)ONC(N)=O
CC1(O)ON=C(N)O1	33.3 ± 0.6	14.0 ± 0.6
CC(=O)O/N=C(\N)O	44.1 ± 0.6	9.1 ± 0.6  ([1,3] hydrogen shift)
CC(=O)O/N=C(/[NH3+])[O-]	48.3 ± 0.6	29.2 ± 0.6  ([1,3] hydrogen shift)
CC(=O)ON.N=C=O	48.9 ± 0.6	18.1 ± 0.6  (loss of isocyanic acid)
CC(=O)ONC(=N)O	50.1 ± 0.6	13.8 ± 0.6  ([1,3] hydrogen shift)
CC(=O)NC(=O)NO	51.5 ± 0.6	1.3 ± 0.6
CC1(O)ONC(=N)O1	56.8 ± 0.6	21.8 ± 0.6
C=C1ONC(N)(O)O1	65.7 ± 0.6	35.5 ± 0.6
C=C(O)ONC(N)=O	77.8 ± 0.6	24.9 ± 0.6  ([1,3] hydrogen shift)


From C=C[Si@@]1(N)C(=O)[Si@H](F)C[C@H]1N
C/C=[Si](\N)C(=O)[SiH](F)CC=N	55.2 ± 0.8	25.2 ± 0.8
C=C[Si](=N)C(=O)[SiH](F)CCN	81.2 ± 0.8	35.9 ± 0.8


From C[C@@H]1C(=O)O/C(=N/N)O[C@H]1O
CC(C=O)C(=O)OC(=O)NN	35.4 ± 0.8	-11.1 ± 0.8
CC(C=O)C(=O)O/C(O)=N/N	49.0 ± 0.8	2.5 ± 0.8
C[C@@H]1C(=O)OC(=O)N(N)[C@H]1O	49.2 ± 0.8	-23.2 ± 0.8  ([1,3] shift of a group)
CC1=C(O)O/C(=N/N)OC1O	74.3 ± 0.8	16.7 ± 0.8  ([1,3] hydrogen shift)


From NC1=CCON1C(O)F
NC1=NOCC1.O=CF	26.8 ± 0.6	-5.7 ± 0.6
F.NC1=CCON1C=O	30.2 ± 0.6	3.7 ± 0.6  (loss of hydrogen fluoride)
N/C(CC=O)=N\C(O)F	40.9 ± 2.1	-47.3 ± 0.6
N/C(CC=O)=N/C(O)F	45.9 ± 2.1	-45.8 ± 0.6
N=C1CCON1C(O)F	67.8 ± 0.6	-6.8 ± 0.6  ([1,3] hydrogen shift)